Calculated relative energies of isomers, eV (electronic energies, gas phase; best shapes found; machine-learned potential, ±0.03 eV)

isomer,energy
C=C1C(CSC)=NOC1(N)S,0.00
CSCC1=NOC/C1=C(\N)S,0.02
C=C(C(N)=S)/C(CSC)=[NH+]/[O-],0.16
C=C(C(N)=S)/C(CSC)=[NH+]\[O-],0.18
C=C(C(N)=S)C(CSC)N=O,0.71
CSC[C@@H](N=O)[C@@]1(C)SC1=N,1.39
CSCC1C2=C(N)SN1OC2,2.28

isomer,energy
C[C@@H](Cl)[C@]12CNN1CCC2=O,0.00
C[C@@H](Cl)[C@]12CNN1CC=C2O,0.42
CC(Cl)C1=C([O-])CCN=[NH+]C1,1.19